Computed reactions, easiest found (gas phase, electronic energies; relative to separate molecules; products apart, ions in contact; closed-shell steps only)

reaction, barrier, reaction energy (kcal/mol)
C#CC[N+]#N>>N#N.[CH+]=C=C  2 ± 1  -1 ± 1
C#CC[N+]#N>>C=C=C[N+]#N  63 ± 1  -8 ± 1
COCP1CO1.OCC(F)(Cl)Cl>>COCP(CO)C(O)C(F)(Cl)Cl  68 ± 1  -19 ± 1
NC1CC(C=S)=N1>>C=C(C=S)/N=C/N  24 ± 1  -14 ± 1
NC1CC(C=S)=N1>>C=CN.N#CC=S  48 ± 1  8 ± 1
NC1CC(C=S)=N1>>N=CCC(=N)C=S  51 ± 2  -8 ± 1
NC1CC(C=S)=N1>>NC1=N/C(=C/S)C1  62 ± 1  -8 ± 1
NC1CC(C=S)=N1>>NC1CC(=C=S)N1  71 ± 2  11 ± 1
NC1CC(C=S)=N1>>NC1C=C(C=[SH+])[N-]1  75 ± 2  54 ± 2
CCO/C(P)=C/C=O>>CCOC(=P)/C=C\O  17 ± 1  3 ± 1
CCO/C(P)=C/C=O>>CCOC1C=COP1  45 ± 1  -11 ± 1
CCO/C(P)=C/C=O>>C=C.O=CCC(=O)P  50 ± 1  16 ± 1
CCO/C(P)=C/C=O>>CCOC(=P)CC=O  63 ± 1  0 ± 1
CCO/C(P)=C/C=O>>CCOC(P)=C=CO  66 ± 1  26 ± 1
CCO/C(P)=C/C=O>>C=C.O=C/C=C(/O)P  67 ± 1  19 ± 1